Easiest reactions found, calculated (gas phase, no zero-point energy; products apart; closed-shell steps only)

Reactions of CC(S)O[N+](=O)[O-]
  CC=S.O=[N+]([O-])O   barrier 1.40 ± 0.02 eV   ΔE 0.70 ± 0.02 eV
  CC=O.O=NOS   barrier 1.84 ± 0.09 eV   ΔE 0.07 ± 0.02 eV  (loss of acetaldehyde)
  CC(=O)S.O=NO   barrier 1.86 ± 0.02 eV   ΔE -1.24 ± 0.02 eV
  CC=O.O=[N+]([O-])S   barrier 1.87 ± 0.02 eV   ΔE -0.07 ± 0.02 eV  (loss of acetaldehyde)
  C=CS.O=[N+]([O-])O   barrier 1.87 ± 0.02 eV   ΔE 0.82 ± 0.02 eV

Reactions of CC(O[N+](=O)[O-])c1ccc(N)cc1
  C/C=C1/C=CC(N)=CC1O[N+](=O)[O-]   barrier 1.73 ± 0.04 eV   ΔE 1.26 ± 0.04 eV  ([3,3] sigmatropic shift)
  CC(=O)c1ccc(N)cc1.O=NO   barrier 1.91 ± 0.04 eV   ΔE -1.09 ± 0.04 eV
  C[C@H]1ON2O[C@@H]3C=C(N)C=C[C@@]13O2   barrier 2.36 ± 0.04 eV   ΔE 1.37 ± 0.04 eV

Reactions of O=[N+]([O-])OCCc1ccco1
  O=CCc1ccco1.O=NO   barrier 2.04 ± 0.04 eV   ΔE -0.76 ± 0.03 eV
  C=Cc1ccco1.O=[N+]([O-])O   barrier 2.13 ± 0.03 eV   ΔE 0.60 ± 0.03 eV
  O=C/C=C\C(=O)CCON=O   barrier 4.05 ± 0.03 eV   ΔE -0.67 ± 0.03 eV

Reactions of O=[N+]([O-])OCCB(O)O
  C=C.O=[N+]([O-])OB(O)O   barrier 1.42 ± 0.03 eV   ΔE -0.17 ± 0.03 eV  (loss of ethylene)
  O=CCB(O)O.O=NO   barrier 1.91 ± 0.03 eV   ΔE -1.08 ± 0.03 eV
  C=CB(O)O.O=[N+]([O-])O   barrier 1.92 ± 0.03 eV   ΔE 0.66 ± 0.03 eV
  O=NOOCCB(O)O   barrier 2.51 ± 0.09 eV   ΔE 1.32 ± 0.03 eV  ([1,2] shift of a group)